C=C=CS(C)(=O)=O with 6 partners: lowest calculated barriers found (electronic energies, gas phase; relative to the pair in contact; products in contact; ±0.6 kcal/mol)

barrier and reaction energy in kcal/mol
cyanide → C=C(C#N)C=S(C)(=O)[O-]   9   -32
nitrite → C=C(C=S(C)(=O)[O-])ON=O   10   -5
borohydride → B.C=CC=S(C)(=O)[O-]   11   -6
chloride → C=C(Cl)C=S(C)(=O)[O-]   12   6
acetate → C=C(C=S(C)(=O)[O-])OC(C)=O   12   -5
bromide → C=C(Br)C=S(C)(=O)[O-]   14   12